Calculated reactions, lowest barriers found (gas phase, electronic energies; relative to separate molecules; products apart, ions in contact; closed-shell steps only)

product, barrier, reaction energy (eV)

N=C/C=C/c1ccc(N)cc1
N=C/C=C/C1=CCC(=N)C=C1	3.55 ± 0.03	1.28 ± 0.03

* * *

CCC1(C)NN=C1F
CC/C(C)=C(\F)N=N	1.63 ± 0.02	-0.03 ± 0.02
C=C.CC1=C(F)NN1	2.85 ± 0.02	1.82 ± 0.02
CCC1(C)C2=NN21.F	3.51 ± 0.03	2.81 ± 0.02

* * *

C=CC(N=C)(C(C)C)N(C)N
C=N/C(=C\C)C(C)C.C=NN	2.03 ± 0.03	0.20 ± 0.03

* * *

C=C[C@@]1([C@@H](C)S)CO1
C=C[C@@]1(CO)S[C@@H]1C	1.61 ± 0.02	-0.64 ± 0.02
C/C=C1\CO1.CC=S	2.14 ± 0.03	1.36 ± 0.02
C=C[C-]([O+]=C)C(C)S	2.30 ± 0.09	1.66 ± 0.02
C/C=C1/CO1.C=CS	2.98 ± 0.03	1.45 ± 0.02
C=C=C(CO)C(C)S	3.16 ± 0.02	0.08 ± 0.02

* * *

CC#C/N=C\C=C\CCl
CC1=C=NC=CC1CCl	1.49 ± 0.03	0.25 ± 0.03
CC#CN[C]/C=C/CCl	3.81 ± 0.03	1.75 ± 0.03

* * *

CN/C=C(\C=N)C(O)(F)CBr
CN/C=C(\C=N)C(=O)CBr.F	1.75 ± 0.03	0.56 ± 0.03
C/N=C/C(C=N)=C(/O)CBr.F	1.89 ± 0.04	0.42 ± 0.03
C/N=C/[C@@]1([C@@](O)(F)CBr)CN1	3.66 ± 0.09	0.73 ± 0.03

* * *

C=N/C(C)=C\C(C)F
C/N=C(C)\C=C(\C)F	1.51 ± 0.02	-0.12 ± 0.02
C/N=C(C)\C=C(/C)F	1.56 ± 0.02	-0.09 ± 0.02
C/C=C/C(C)=N\CF	1.69 ± 0.02	-0.13 ± 0.02
CC1=NC[C@@H]1[C@@H](C)F	1.83 ± 0.02	0.00 ± 0.02
C=C/C=C(/C)N=C.F	2.27 ± 0.02	0.54 ± 0.02
CC/N=C(C)\C=C\F	2.84 ± 0.02	0.02 ± 0.02
C/N=C(/C)[C@@H]1C[C@@H]1F	2.92 ± 0.09	0.55 ± 0.02
CC/N=C(C)\C=C/F	3.05 ± 0.02	0.07 ± 0.02
C=NC(C)=C=CC.F	3.14 ± 0.03	1.19 ± 0.03
CC1=NCCC(F)C1	3.70 ± 0.02	-0.99 ± 0.02

* * *

CPCCCS.CS/C(F)=C\O
CP[C@@H](CCS)[C@@H](O)[C@@H](F)SC	3.85 ± 0.04	-0.99 ± 0.04
CPC[C@@H](CS)[C@@H](O)[C@@H](F)SC	3.92 ± 0.04	-1.01 ± 0.04
CSC(F)(CO)CPCCCS	4.16 ± 0.04	-1.03 ± 0.04

* * *

CCOCC(C)(O)OCO
C=O.CCOCC(C)(O)O	2.05 ± 0.02	0.63 ± 0.02
CCOCC(C)=O.OCO	2.14 ± 0.02	0.49 ± 0.02
C=C.CC(O)(CO)OCO	3.34 ± 0.02	0.82 ± 0.02
C.CCOCC(=O)OCO	3.62 ± 0.02	-0.09 ± 0.02

* * *

CC(=O)C(C#CSC#N)ON
CC(=O)C=C=CSC#N.N=O	1.82 ± 0.03	0.83 ± 0.03
C/C(O)=C(\C#CSC#N)ON	1.84 ± 0.03	0.04 ± 0.03
C=C=O.N#CSC=C=CON	2.69 ± 0.03	1.02 ± 0.03
C#N.CC(=O)C(=C=C=S)ON	2.69 ± 0.03	0.25 ± 0.03

* * *

O=CC1C=C1O
O=C=C/C=C\O	0.85 ± 0.01	-1.43 ± 0.01
O=C=C/C=C/O	1.22 ± 0.01	-1.35 ± 0.01
O=C=CCC=O	2.52 ± 0.01	-1.66 ± 0.01
O=CC1CC1=O	2.99 ± 0.01	-0.86 ± 0.01

* * *

C=C/C(=N\N(C)F)[SiH2]F
C=CC(=[N+]=NC)[SiH2]F.[F-]	0.86 ± 0.03	0.51 ± 0.03
C/N=N/C(=C\CF)[SiH2]F	1.12 ± 0.03	-1.75 ± 0.03
Cn1ccc([SiH2]F)n1.F	1.20 ± 0.03	-3.18 ± 0.03